Isomers by computed energy, kJ/mol (electronic energies, gas phase; best shapes found; from a machine-learned potential, ±3 kJ/mol)

CC(=O)OC1CCNC1  0
C=CC(CN)OC(C)=O  48
CC(=O)OC/C=C/CN  54
CC(=O)OC/C=C\CN  59
C=C[C@@H]1CN[C@@](C)(O)O1  75
C=C1OCCC(CN)O1  118
C=CC(CN)OC(=C)O  159